[1,3] hydrogen shift, calculated barrier (gas phase, electronic energies; closed-shell steps only; ±0.6 kcal/mol)

(barrier; kcal/mol)
CC1C=C/C(=C(\N)Cl)C1>>C[C@@H]1C=C[C@H](C(=N)Cl)C1  66.4
NC1(C(Cl)Br)COC1>>[NH3+]C1([C-](Cl)Br)COC1  64.5
CC1=NCC=C(N)C1=O>>CC1=NCCC(=N)C1=O  76.6
C/N=C(/C=C(\O)S)C1CO1>>C/N=C(/CC(O)=S)C1CO1  57.6
OCC1=NCNCC1>>O/C=C1\CCNCN1  70.1
CCC(N)SCC1=NCCC1>>CCC(N)S/C=C1/CCCN1  70.2